Computed reactant, transition state and product (gas phase, no zero-point energy; ±2 kJ/mol)

CC[C@@]1(C)C[C@@H](N)O1 → C=CN.CCC(C)=O (retro-[2+2] cycloaddition)

Start (Å)
C -0.223 0.758 2.046
C -0.898 1.106 0.728
C -0.456 0.275 -0.464
C -1.277 0.610 -1.692
C 1.052 0.152 -0.739
C 0.841 -1.354 -0.618
N 1.692 -2.039 0.288
O -0.534 -1.151 -0.178
H -0.389 -0.289 2.292
H 0.851 0.938 2.014
H -0.630 1.366 2.853
H -0.729 2.157 0.480
H -1.979 0.980 0.832
H -0.945 0.026 -2.550
H -2.327 0.384 -1.508
H -1.186 1.670 -1.935
H 1.690 0.543 0.049
H 1.396 0.516 -1.704
H 0.843 -1.894 -1.566
H 1.650 -1.618 1.207
H 1.433 -3.012 0.372

Saddle point (Å), 182 kJ/mol above the start
C -0.322 0.964 2.142
C -0.894 1.189 0.754
C -0.570 0.050 -0.229
C -1.309 0.307 -1.551
C 1.053 0.159 -0.623
C 1.237 -1.234 -0.947
N 1.751 -2.083 -0.110
O -0.756 -1.173 0.263
H -0.592 -0.035 2.480
H 0.766 1.048 2.155
H -0.707 1.696 2.851
H -0.572 2.152 0.344
H -1.985 1.219 0.819
H -1.030 -0.431 -2.304
H -2.377 0.191 -1.361
H -1.128 1.309 -1.947
H 1.613 0.447 0.261
H 1.232 0.828 -1.459
H 0.932 -1.628 -1.905
H 1.887 -1.782 0.842
H 1.642 -3.070 -0.266

Product (Å), 9 kJ/mol from the start
C -0.517 1.125 2.439
C -1.225 1.023 1.103
C -1.057 -0.318 0.432
C -1.663 -0.467 -0.938
C 1.962 0.529 -0.924
C 1.967 -0.602 -1.643
N 1.673 -1.869 -1.174
O -0.440 -1.223 0.959
H -0.886 0.371 3.129
H 0.553 0.966 2.325
H -0.674 2.108 2.880
H -0.870 1.780 0.399
H -2.299 1.201 1.207
H -1.716 -1.517 -1.211
H -2.652 -0.013 -0.981
H -1.021 0.057 -1.647
H 1.694 0.533 0.124
H 2.276 1.454 -1.378
H 2.277 -0.574 -2.680
H 1.109 -1.912 -0.338
H 1.381 -2.529 -1.873

Bond lengths, start to saddle to product (Å; atoms in order): C3-C5 1.54, 1.67, 3.42; C6-O8 1.46, 2.33, 3.60


C[C@@H](O)[C@@](O)(F)C#N → CC(O)C(=O)C#N.F (loss of hydrogen fluoride)

Start (Å)
C 0.047 1.259 -1.010
C -0.628 0.009 -0.501
O -0.509 -0.986 -1.489
C -0.014 -0.492 0.804
O -0.253 0.431 1.787
F -0.634 -1.690 1.124
C 1.433 -0.801 0.675
N 2.571 -0.984 0.611
H 1.088 1.052 -1.249
H -0.001 2.050 -0.266
H -0.455 1.588 -1.916
H -1.675 0.207 -0.255
H -0.978 -1.770 -1.190
H 0.206 0.172 2.591

Saddle point (Å), 195 kJ/mol above the start
C 0.021 1.326 -1.119
C -0.555 0.097 -0.436
O -0.463 -0.985 -1.319
C 0.236 -0.166 0.816
O -0.033 0.422 1.922
F -0.686 -1.612 1.477
C 1.572 -0.735 0.625
N 2.656 -1.104 0.465
H 1.049 1.141 -1.422
H -0.017 2.188 -0.456
H -0.572 1.531 -2.007
H -1.579 0.286 -0.107
H -0.834 -1.757 -0.880
H -0.597 -0.591 2.159

Product (Å), 15 kJ/mol from the start
C 0.181 1.080 -1.356
C -0.361 0.127 -0.321
O -0.458 -1.160 -0.895
C 0.544 -0.024 0.896
O 0.138 -0.343 1.994
F -2.079 -1.668 1.462
C 1.988 0.154 0.690
N 3.117 0.323 0.501
H 1.120 0.708 -1.761
H 0.348 2.068 -0.927
H -0.537 1.166 -2.167
H -1.329 0.464 0.057
H -1.063 -1.678 -0.351
H -1.412 -1.174 1.892

Bond lengths, start to saddle to product (Å; atoms in order): C4-F6 1.39, 1.84, 3.15; O5-H14 0.96, 1.18, 1.76; F6-H14 2.51, 1.23, 0.93